[R]C1C=CCC1 with acetic acid (addition): calculated barriers against R (gas phase, electronic energies; relative to separate molecules; lowest routes found)

R = cyclopropyl: C1=CC(C2CC2)CC1.CC(=O)O → CC(=O)O[C@H]1CCC[C@@H]1C1CC1

barrier, kJ/mol
CC(=O)O.[SiH3]C1C=CCC1 → CC(=O)O[C@H]1CCC[C@@H]1[SiH3]: 131 ± 3
C1=CC(C2CC2)CC1.CC(=O)O → CC(=O)O[C@H]1CCC[C@@H]1C1CC1: 135 ± 2
CC(=O)O.CP(C)C1C=CCC1 → CC(=O)O[C@H]1CCC[C@@H]1P(C)C: 136 ± 4
CC(=O)O.CCC1C=CCC1 → CC[C@H]1CCC[C@@H]1OC(C)=O: 138 ± 2
C=C(C)C1C=CCC1.CC(=O)O → C=C(C)[C@H]1CCC[C@@H]1OC(C)=O: 140 ± 2
CC(=O)O.NC1C=CCC1 → CC(=O)O[C@H]1CCC[C@@H]1N: 140 ± 3
CC(=O)O.ClC1C=CCC1 → CC(=O)O[C@H]1CCC[C@@H]1Cl: 142 ± 3
CC(=O)O.N#CC1C=CCC1 → CC(=O)O[C@H]1CCC[C@@H]1C#N: 143 ± 3
CC(=O)O.Fc1ccc(C2C=CCC2)cc1 → CC(=O)O[C@H]1CCC[C@@H]1c1ccc(F)cc1: 144 ± 5